Loss of water, calculated barrier and reaction energy (gas phase, no zero-point energy; products apart; closed-shell steps only)

(barrier, reaction energy; kJ/mol)
C/C(=C\CCO)CCl → C=C/C=C(\C)CCl.O: 300 ± 2, 36 ± 2
C=C/C=C(/C)O → C=C=CC=C.O: 354 ± 1, 132 ± 1
C/N=C1\[C@H](O)CO[C@]1(C)N → C/N=C1\C=COC1(C)N.O: 305 ± 3, 12 ± 3
C/C(=C/CO)CC(=O)O → C/C(C=C=O)=C/CO.O: 333 ± 2, 146 ± 2
NC(O)/C=C(/Br)CO → N=C/C=C(/Br)CO.O: 231 ± 2, 39 ± 2
CC(C)=CC(C)(O)CO → C=C(C=C(C)C)CO.O: 279 ± 2, 66 ± 2